Computed reactant, transition state and product (gas phase, electronic energies; ±3 kJ/mol)

CC(=S)[C@H](C)[C@H]1C[C@H]1C → C=CCCC(C)C(C)=S

Reactant (Å):
C 2.025 -1.214 -0.497
C 1.437 0.119 -0.854
S 1.796 0.874 -2.246
C 0.497 0.738 0.156
C 1.305 1.402 1.276
C -0.469 -0.269 0.739
C -1.864 0.166 1.101
C -1.647 -0.789 -0.042
C -1.923 -0.355 -1.457
H 1.240 -1.973 -0.539
H 2.406 -1.208 0.525
H 2.818 -1.484 -1.185
H -0.057 1.520 -0.364
H 1.880 0.663 1.835
H 1.993 2.143 0.872
H 0.627 1.895 1.970
H -0.014 -0.979 1.419
H -2.139 1.178 0.836
H -2.301 -0.201 2.018
H -1.900 -1.821 0.167
H -2.975 -0.502 -1.699
H -1.693 0.699 -1.607
H -1.330 -0.925 -2.173

Transition state (Å), 316 kJ/mol above it:
C 2.038 0.227 -1.319
C 0.896 1.119 -0.927
S 0.137 2.078 -1.998
C 0.457 1.050 0.526
C 1.628 1.046 1.502
C -0.416 -0.177 0.637
C -1.906 0.008 0.539
C -2.533 -1.102 -0.210
C -1.587 -2.080 -0.619
H 1.900 -0.772 -0.904
H 2.966 0.625 -0.904
H 2.133 0.169 -2.398
H -0.162 1.933 0.701
H 2.224 0.138 1.405
H 2.282 1.903 1.342
H 1.251 1.090 2.523
H -0.064 -0.949 1.315
H -2.157 0.964 0.068
H -2.286 0.081 1.569
H -3.522 -1.006 -0.632
H -1.842 -2.681 -1.488
H -0.600 -1.286 -0.631
H -1.125 -2.698 0.152

Product (Å), at -17 kJ/mol:
C 1.818 0.912 -1.482
C 0.761 1.613 -0.680
S 0.041 2.967 -1.220
C 0.407 1.010 0.658
C 1.645 0.875 1.546
C -0.288 -0.350 0.499
C -1.569 -0.277 -0.315
C -2.337 -1.561 -0.409
C -1.986 -2.730 0.127
H 1.629 -0.162 -1.526
H 2.786 1.046 -0.997
H 1.871 1.317 -2.488
H -0.297 1.695 1.135
H 2.344 0.142 1.143
H 2.164 1.828 1.647
H 1.349 0.542 2.541
H -0.510 -0.722 1.503
H -1.348 0.070 -1.328
H -2.221 0.494 0.111
H -3.261 -1.509 -0.974
H -2.609 -3.604 0.004
H 0.402 -1.069 0.050
H -1.077 -2.850 0.700

Changing bonds at start, saddle and product (Å; atoms numbered as listed): C6–C8 1.51, 2.46, 2.55; C9–H22 1.09, 1.27, 2.91; C6–H22 2.82, 1.70, 1.09


C=C/C(Cl)=N\[SiH2]C#CC → CC#C/[SiH]=N\C(Cl)=C/C ([1,5] hydrogen shift)

Reactant (Å):
C -1.861 -1.011 -0.644
C -2.666 -0.020 -0.254
C -2.162 1.163 0.469
Cl -3.358 1.708 1.670
N -1.087 1.783 0.367
Si 0.229 1.625 -0.744
C 1.418 0.426 -0.079
C 2.207 -0.374 0.380
C 3.159 -1.326 0.938
H -2.263 -1.871 -1.159
H -0.801 -1.002 -0.432
H -3.734 -0.065 -0.416
H -0.230 1.178 -2.073
H 0.866 2.942 -0.855
H 3.479 -2.038 0.179
H 4.038 -0.808 1.316
H 2.708 -1.878 1.760

Transition state (Å), 135 kJ/mol above it:
C -1.588 -0.398 -0.944
C -2.599 0.210 -0.165
C -2.207 1.218 0.726
Cl -3.485 1.917 1.713
N -1.050 1.796 0.743
Si 0.213 1.500 -0.302
C 1.389 0.185 0.070
C 2.214 -0.673 0.314
C 3.209 -1.693 0.618
H -1.903 -0.932 -1.835
H -0.775 -0.898 -0.425
H -3.634 0.172 -0.468
H -0.796 0.617 -1.405
H 0.948 2.703 -0.714
H 3.481 -2.240 -0.281
H 4.108 -1.233 1.026
H 2.821 -2.399 1.349

Product (Å), at 73 kJ/mol:
C -1.536 -0.567 -1.076
C -2.451 0.144 -0.132
C -2.152 1.315 0.453
Cl -3.358 2.031 1.513
N -1.057 2.097 0.282
Si 0.517 1.968 0.156
C 1.535 0.502 0.271
C 2.212 -0.503 0.385
C 3.014 -1.709 0.517
H -2.111 -1.170 -1.778
H -0.845 -1.232 -0.556
H -3.425 -0.277 0.069
H -0.934 0.138 -1.653
H 1.278 3.190 -0.079
H 3.133 -2.188 -0.453
H 4.000 -1.470 0.909
H 2.530 -2.413 1.192

Bond lengths, start to saddle to product (Å; atoms in order): Si6–H13 1.48, 1.74, 2.95; C1–H13 3.08, 1.37, 1.09